Lowest calculated barriers found (gas phase, no zero-point energy; relative to separate molecules; closed-shell steps only; machine-learned potential, ±0.8 kcal/mol)

C=C1CC1(C)C.FC1(F)NCS1

| product | reaction energy (kcal/mol) | barrier (kcal/mol) |
|---|---|---|
| CC1(C)CC1(C)N1CSC1(F)F | -33.1 | 55.7 |
| CC1(C)CC1CN1CSC1(F)F | -31.0 | 60.3 |